Calculated reaction energies (gas phase, electronic energies; relative to separate molecules; ±0.8 kcal/mol)

CCS[NH:1][SiH3].SC[C:2]1=[CH:3]CO1 → CCS[N:1]([SiH3])[C:2]1(CS)OC[CH2:3]1 (addition): broken N1–H4; formed N1–C2, H4–C3; ΔE -30.4 kcal/mol

CCSN[SiH3:1].SC[C:2]1=[CH:3]CO1 → CCSN[SiH2:1][C:2]1(CS)OC[CH2:3]1 (addition): broken Si1–H4; formed Si1–C2, H4–C3; ΔE -32.8 kcal/mol

CCS[NH:1][SiH3].SC[C:2]1=[CH:3]CO1 → CCS[N:1]([SiH3])[C@H:3]1CO[C@@H:2]1CS (addition): broken N1–H4; formed N1–C3, H4–C2; ΔE -22.4 kcal/mol